Lowest calculated barriers found (electronic energies, gas phase; products apart; closed-shell steps only)

reactant: C#CCC(=N)CC(C)C
product: C=C=C.CC(C)CC#N
barrier: 43.1 ± 0.6 kcal/mol
reaction energy: +4.9 ± 0.6 kcal/mol

reactant: C#CCC(=N)CC(C)C
product: C#CCC(=C)N.C=CC
barrier: 59.0 ± 0.6 kcal/mol
reaction energy: +27.6 ± 0.6 kcal/mol

reactant: C#CCC(=N)CC(C)C
product: C#CC/C(N)=C\C(C)C
barrier: 69.1 ± 0.6 kcal/mol
reaction energy: +4.2 ± 0.6 kcal/mol

reactant: C#CCC(=N)CC(C)C
product: C#C/C=C(/N)CC(C)C
barrier: 84.5 ± 0.6 kcal/mol
reaction energy: -2.4 ± 0.6 kcal/mol

reactant: C#CCC(=N)CC(C)C
product: C=C1CC(CC(C)C)=N1
barrier: 90.8 ± 0.8 kcal/mol
reaction energy: -6.4 ± 0.6 kcal/mol

reactant: C#CCC(=N)CC(C)C
product: C#CC.CC(C)CC#N
barrier: 95.1 ± 0.7 kcal/mol
reaction energy: +3.5 ± 0.6 kcal/mol

reactant: C#CCC(=N)CC(C)C
product: C#CCC#N.CC(C)C
barrier: 105.3 ± 2.1 kcal/mol
reaction energy: +10.3 ± 0.6 kcal/mol

reactant: C/N=C/C(N)CF
product: CN[C@H]1N[C@@H]1CF
barrier: 59.1 ± 0.5 kcal/mol
reaction energy: +16.6 ± 0.5 kcal/mol

reactant: C/N=C/C(N)CF
product: C=C(N)/C=N/C.F
barrier: 64.1 ± 0.5 kcal/mol
reaction energy: +1.9 ± 0.5 kcal/mol

reactant: C/N=C/C(N)CF
product: CN/C=C(/N)CF
barrier: 64.8 ± 0.5 kcal/mol
reaction energy: +4.3 ± 0.5 kcal/mol

reactant: C/N=C/C(N)CF
product: C/N=[C-]/C([NH3+])CF
barrier: 66.1 ± 0.5 kcal/mol
reaction energy: +65.4 ± 0.5 kcal/mol

reactant: C/N=C/C(N)CF
product: C/N=C/C([NH3+])[CH-]F
barrier: 74.3 ± 0.5 kcal/mol
reaction energy: +65.2 ± 0.5 kcal/mol

reactant: C/N=C/C(N)CF
product: C/N=C/C=C/F.N
barrier: 74.6 ± 0.5 kcal/mol
reaction energy: +13.4 ± 0.5 kcal/mol

reactant: C/N=C/C(N)CF
product: C/N=C/C=N.CF
barrier: 74.9 ± 2.1 kcal/mol
reaction energy: +20.3 ± 0.5 kcal/mol

reactant: C/N=C/C(N)CF
product: C=N/C=C/CF.N
barrier: 80.0 ± 0.5 kcal/mol
reaction energy: +17.2 ± 0.5 kcal/mol